Calculated reaction path (electronic energies, gas phase; from a machine-learned potential, ±3 kJ/mol)

C[C@]12[C@H](CN1C=O)[C@]2(F)S → C[C@]12[C@@H]3CN1[C@H](O)S[C@@]32F

Start (Å)
C -1.260 1.476 0.691
C -0.402 0.301 0.370
C 0.098 -0.914 1.179
C 1.484 -0.687 0.592
N 0.930 0.438 -0.189
C 1.188 0.758 -1.487
O 0.399 1.318 -2.219
C -0.915 -1.079 0.082
F -2.169 -1.261 0.612
S -0.619 -2.020 -1.385
H -0.732 2.155 1.359
H -2.179 1.148 1.169
H -1.505 2.008 -0.226
H -0.142 -1.208 2.188
H 2.211 -0.350 1.328
H 1.891 -1.498 -0.011
H 2.212 0.497 -1.793
H -1.083 -1.096 -2.236

Saddle point (Å), 136 kJ/mol above the start
C -1.273 1.431 0.728
C -0.439 0.242 0.407
C 0.062 -0.982 1.180
C 1.472 -0.718 0.667
N 0.898 0.359 -0.193
C 1.110 0.470 -1.471
O 0.207 0.923 -2.301
C -0.897 -1.148 0.015
F -2.165 -1.329 0.528
S -0.564 -1.859 -1.550
H -0.766 2.101 1.419
H -2.202 1.090 1.181
H -1.518 1.981 -0.181
H -0.192 -1.298 2.179
H 2.139 -0.303 1.417
H 1.934 -1.508 0.077
H 2.118 0.310 -1.837
H -0.519 0.226 -2.241

Product (Å), 36 kJ/mol from the start
C -1.252 1.448 0.806
C -0.379 0.291 0.475
C 0.126 -0.933 1.254
C 1.501 -0.661 0.685
N 0.931 0.416 -0.198
C 0.787 -0.034 -1.566
O 0.180 0.946 -2.350
C -0.818 -1.078 0.091
F -2.084 -1.442 0.409
S -0.241 -1.593 -1.530
H -0.747 2.123 1.493
H -2.176 1.099 1.266
H -1.498 2.001 -0.100
H -0.140 -1.279 2.241
H 2.189 -0.224 1.403
H 1.981 -1.478 0.145
H 1.765 -0.278 -1.974
H -0.719 0.663 -2.528

Bond lengths, start to saddle to product (Å; atoms in order): S10-H18 1.34, 2.20, 2.51; C6-S10 3.32, 2.87, 1.87; O7-H18 2.83, 1.01, 0.96


C/C(F)=C/C(=N)C(=O)F → CC1(F)C=C(C(=O)F)N1 (ring closure (ring of 4))

Start (Å)
C 0.157 -1.094 2.199
C -0.167 -0.807 0.784
F -1.001 -1.726 0.258
C 0.260 0.213 0.037
C -0.100 0.481 -1.360
N -0.856 -0.175 -2.153
C 0.538 1.734 -1.907
O 1.286 2.443 -1.317
F 0.185 1.993 -3.159
H 0.822 -0.334 2.598
H 0.634 -2.070 2.282
H -0.757 -1.117 2.791
H 0.928 0.918 0.508
H -1.229 -0.999 -1.690

Saddle point (Å), 255 kJ/mol above the start
C -0.470 -1.197 1.855
C 0.047 -0.859 0.505
F 0.272 -1.971 -0.211
C 0.797 0.323 0.161
C 0.201 0.686 -1.009
N -1.017 0.063 -1.165
C 0.807 1.525 -2.069
O 1.753 2.227 -1.939
F 0.155 1.433 -3.230
H -0.545 -0.306 2.472
H 0.198 -1.921 2.328
H -1.450 -1.664 1.770
H 1.545 0.817 0.764
H -1.593 0.300 -0.362

Product (Å), 64 kJ/mol from the start
C -0.726 -0.989 1.524
C 0.094 -1.021 0.264
F 0.452 -2.312 -0.003
C 1.218 -0.009 0.123
C 0.492 0.596 -0.829
N -0.555 -0.374 -0.917
C 0.655 1.825 -1.611
O 1.579 2.563 -1.604
F -0.429 2.056 -2.374
H -1.020 0.032 1.757
H -0.145 -1.387 2.352
H -1.613 -1.606 1.392
H 2.195 0.112 0.553
H -1.496 -0.028 -0.757

Bond lengths, start to saddle to product (Å; atoms in order): C2-N6 3.08, 2.18, 1.50


C[C@H]1C[C@H]2OC[C@@]12S → C=C(S)C(C)CC=O

Start (Å)
C 1.530 0.204 -1.084
C 0.046 -0.034 -0.923
C -0.401 -1.474 -0.536
C -0.946 -0.941 0.787
O 0.078 -0.869 1.804
C 0.235 0.556 1.615
C -0.643 0.522 0.367
S -1.961 1.716 0.172
H 1.757 1.269 -1.160
H 2.094 -0.210 -0.247
H 1.888 -0.280 -1.992
H -0.487 0.325 -1.802
H 0.393 -2.209 -0.419
H -1.176 -1.868 -1.189
H -1.900 -1.292 1.177
H -0.222 1.113 2.434
H 1.279 0.847 1.497
H -1.224 2.669 -0.412

Saddle point (Å), 213 kJ/mol above the start
C 1.246 0.410 -1.561
C -0.050 -0.018 -0.898
C -0.083 -1.435 -0.299
C -0.951 -1.079 0.907
O -0.552 -1.266 2.147
C 0.263 0.362 1.573
C -0.435 0.705 0.384
S -1.674 1.955 0.429
H 1.192 1.450 -1.880
H 2.083 0.309 -0.868
H 1.462 -0.204 -2.436
H -0.878 0.101 -1.597
H 0.899 -1.755 0.051
H -0.506 -2.215 -0.930
H -2.032 -1.119 0.703
H -0.011 0.862 2.488
H 1.258 -0.062 1.541
H -0.892 3.041 0.340

Product (Å), -102 kJ/mol from the start
C 0.739 0.292 -1.826
C -0.203 -0.032 -0.664
C 0.108 -1.413 -0.098
C -0.831 -1.824 1.006
O -0.499 -2.450 1.981
C 0.469 0.945 1.566
C -0.153 1.054 0.389
S -1.011 2.509 -0.131
H 0.519 1.268 -2.253
H 1.771 0.298 -1.476
H 0.645 -0.457 -2.611
H -1.228 -0.054 -1.055
H 1.134 -1.489 0.262
H -0.006 -2.146 -0.902
H -1.887 -1.526 0.863
H 0.485 1.759 2.277
H 0.972 0.033 1.849
H -0.682 3.274 0.916

Changing bonds at start, saddle and product (Å; atoms numbered as listed): C4-C7 1.55, 1.93, 3.02; O5-C6 1.45, 1.91, 3.56